Calculated reactions (gas phase, electronic energies; relative to separate molecules; closed-shell steps only)

CC(=O)[C@H]1C[C@@H]1/C=C/C(F)(F)F
* CC(=O)/C=C/C=C\CC(F)(F)F, Ea = 59.5 ± 2.2 kcal/mol

* * *

FC(F)/C=C\C1CC1
* FC(F)C1C=CCC1, Ea = 55.2 ± 2.1 kcal/mol
* C=C/C=C\CC(F)F, Ea = 59.3 ± 2.1 kcal/mol
* C=CC/C=C\C(F)F, Ea = 62.5 ± 2.1 kcal/mol
* F.F/C=C/C=C1CC1, Ea = 67.4 ± 0.6 kcal/mol
* CC/C=C/C=C(F)F, Ea = 69.7 ± 0.6 kcal/mol
* F.FC=C=CC1CC1, Ea = 79.8 ± 0.6 kcal/mol

* * *

C/C(=N\O)C(O)(Cl)CBr
* C/C(=N\O)C(=O)CBr.Cl, Ea = 38.2 ± 0.6 kcal/mol
* C/C(N=O)=C(\O)CBr.Cl, Ea = 46.1 ± 0.6 kcal/mol
* CC(=N\O)/C(Cl)=C\Br.O, Ea = 77.5 ± 0.6 kcal/mol
* CC(=N\O)/C(Cl)=C/Br.O, Ea = 80.5 ± 0.6 kcal/mol
* C/C(=N\O)C(=O)Cl.CBr, Ea = 94.8 ± 0.6 kcal/mol

* * *

OB(O)/C=C\[C@H]1C[C@@H]1Br
* OB(O)C/C=C\C=C\Br, Ea = 52.0 ± 2.1 kcal/mol

* * *

CCOC1N=C=C(N)N1
* CCOC1N=CC(=N)N1, Ea = 25.8 ± 0.6 kcal/mol
* N[C@]12C=N[C@H](N1)OCC2, Ea = 42.8 ± 0.7 kcal/mol
* CCO.NC1=C=NC=N1, Ea = 45.6 ± 0.7 kcal/mol
* CCO.[NH-]C1=C=NC=[NH+]1, Ea = 60.8 ± 0.6 kcal/mol
* [C-]#[N+]C(/N=C/N)OCC, Ea = 67.0 ± 0.6 kcal/mol

* * *

ClC/C=C/[C@H]1C[C@@H]1Br
* C=C(Br)/C=C\CCCl, Ea = 59.6 ± 2.1 kcal/mol
* ClC/C=C/C/C=C/Br, Ea = 60.9 ± 2.1 kcal/mol
* ClC/C=C/C=C/CBr, Ea = 62.3 ± 2.1 kcal/mol
* CC(Br)/C=C/C=C\Cl, Ea = 81.3 ± 0.6 kcal/mol

* * *

C=C[C@H]1C[C@H]1[Si](C)(C)C
* C/C=C\C=C\[Si](C)(C)C, Ea = 65.2 ± 2.1 kcal/mol
* C=CC(=C)C[Si](C)(C)C, Ea = 69.3 ± 2.1 kcal/mol
* C[C@@H]1[C@H]2C[C@@]12[Si](C)(C)C, Ea = 99.2 ± 0.6 kcal/mol

* * *

CC(C)=C=S.[O-]/C=C1\OC=[S+]1
* CC(C)=C1SC1(C=O)SC=O, Ea = 7.5 ± 0.8 kcal/mol
* CC(C)=C1S[S+]2/C(=C/[O-])OC12, Ea = 9.1 ± 0.8 kcal/mol
* CC1(C)C(=S)[C@H]2O[C@]1(C=O)S2, Ea = 9.6 ± 0.8 kcal/mol